Ring closure (ring of 5), calculated reaction energy (gas phase, electronic energies; closed-shell steps only)

(reaction energy; kcal/mol)
O=CCC(=O)O[O-]>>O=C1CC([O-])OO1  -5.3 ± 0.3
C=C(C(C)=S)C(S)CN>>C/C([S-])=C1/C[NH2+]CC1S  19.1 ± 0.7
C#CCC/C([O-])=C\C(C)=O>>[CH-]=C1CCC(=O)C1C(C)=O  22.4 ± 0.4
CC#CCC(=O)/C=C(\C)[O-]>>CC(=O)C1C(=O)C[C-]=C1C  17.0 ± 0.6
C=C=C(C)N(C)C(=C)C=C>>C=C[C-]1CC(=C)C(C)=[N+]1C  -15.7 ± 2.1
CC(=O)/C=C(\[O-])Cc1ccc(Cl)cc1>>CC(=O)[C@H]1C(=O)CC2=C[CH-]C(Cl)=C[C@@H]21  38.4 ± 1.2
C=C(O)N(C)/C=C/C>>CC1[CH-][N+](C)=C(O)C1  21.5 ± 0.6